Lowest calculated barriers found (gas phase, electronic energies; from a machine-learned potential)

Reactions of N#C[C@]1(Cl)S[C@H]1CBr

| product | barrier (kJ/mol) | reaction energy (kJ/mol) |
|---|---|---|
| N#C[C-](Cl)/[S+]=C\CBr | 187 ± 2 | 123 ± 2 |
| N#C/C(Cl)=C(\S)CBr | 208 ± 9 | -16 ± 2 |
| N#CC(=S)C(Cl)CBr | 218 ± 2 | -10 ± 2 |
| N#C[C-]1C(CBr)[S+]1Cl | 250 ± 9 | 143 ± 2 |
| C=CC(Cl)(C#N)SBr | 255 ± 9 | 17 ± 2 |
| N#CC(S)(Cl)/C=C/Br | 265 ± 9 | 29 ± 2 |